Calculated reactions, lowest barriers found (electronic energies, gas phase; products apart; ±0.05 eV)

product, reaction energy, barrier (eV)

Start: CC(Cc1ccc(Cl)cc1)OC(=O)CC=O
C/C=C/c1ccc(Cl)cc1.O=CCC(=O)O	0.67	2.17
C=CCc1ccc(Cl)cc1.O=CCC(=O)O	0.87	2.81